Substituent effects on [R]C=C=C with ammonium (addition), computed (gas phase, electronic energies; relative to the pair in contact; lowest routes found; machine-learned potential)

R = mercapto: C=C=CS.[NH4+] → C=C([NH3+])CS

| R | barrier (kJ/mol) | reaction energy (kJ/mol) |
|---|---|---|
| hydroxymethyl | 120 ± 2 | -157 ± 2 |
| methyl | 125 ± 1 | -107 ± 1 |
| cyclopropyl | 144 ± 2 | -105 ± 2 |
| 4-pyridyl | 147 ± 3 | -110 ± 3 |
| 4-chlorophenyl | 166 ± 3 | -85 ± 3 |
| mercapto | 172 ± 1 | -100 ± 1 |